Easiest reactions found, calculated (gas phase, no zero-point energy; products apart; closed-shell steps only; from a machine-learned potential)

**CC(CC1CC1)OS(C)(=O)=O**
→ C=CCC1CC1.CS(=O)(=O)O: ΔE 20.5 ± 0.8 kcal/mol, Ea = 42.5 ± 0.8 kcal/mol
→ C/C=C/C1CC1.CS(=O)(=O)O: ΔE 17.3 ± 0.8 kcal/mol, Ea = 48.9 ± 0.8 kcal/mol
→ C/C=C\C1CC1.CS(=O)(=O)O: ΔE 18.1 ± 0.8 kcal/mol, Ea = 51.5 ± 0.8 kcal/mol
→ C=S(=O)(O)OC(C)CC1CC1: ΔE 48.7 ± 0.8 kcal/mol, Ea = 68.5 ± 0.8 kcal/mol  ([1,3] hydrogen shift)
→ C=CCCC(C)OS(C)(=O)=O: ΔE -5.6 ± 0.8 kcal/mol, Ea = 72.1 ± 2.1 kcal/mol
→ CC(=O)CC1CC1.C[SH](=O)=O: ΔE 24.9 ± 0.8 kcal/mol, Ea = 93.6 ± 0.8 kcal/mol


**C=C=C(C/N=C\C)C(C)C**
→ C=NC(C)CC#CC(C)C: ΔE -2.3 ± 0.7 kcal/mol, Ea = 33.7 ± 0.7 kcal/mol  ([3,3] sigmatropic shift)
→ C#CC(=C)C(C)C.CC=N: ΔE 15.7 ± 0.7 kcal/mol, Ea = 58.0 ± 0.7 kcal/mol
→ C=CC.CC#CC/N=C\C: ΔE 24.7 ± 0.7 kcal/mol, Ea = 61.3 ± 0.7 kcal/mol  (loss of propene)
→ C=C/C(=C/N=C\C)C(C)C: ΔE -16.8 ± 0.7 kcal/mol, Ea = 61.4 ± 0.7 kcal/mol  ([1,3] hydrogen shift)


**O=Cc1cnco1**
→ [C-]#[N+]/C=C(\O)C=O: ΔE 26.3 ± 0.5 kcal/mol, Ea = 70.2 ± 0.5 kcal/mol
→ O=C=C/C=N\C=O: ΔE 15.3 ± 0.5 kcal/mol, Ea = 81.7 ± 0.5 kcal/mol
→ O=C=C1C=NCO1: ΔE 30.6 ± 0.5 kcal/mol, Ea = 83.9 ± 0.6 kcal/mol  ([1,5] hydrogen shift)
→ O=CC=C=NC=O: ΔE 24.0 ± 0.5 kcal/mol, Ea = 85.9 ± 0.5 kcal/mol
→ [C-]#[O+].c1cocn1: ΔE 1.9 ± 0.5 kcal/mol, Ea = 88.9 ± 0.5 kcal/mol  (loss of carbon monoxide)


**CN1O[C@@H]2C[C@@H]21**
→ C/N=C/CC=O: ΔE -69.5 ± 0.4 kcal/mol, Ea = 29.4 ± 2.0 kcal/mol
→ C/N=C\CC=O: ΔE -65.4 ± 0.4 kcal/mol, Ea = 34.0 ± 2.0 kcal/mol


**C=CCC(C)(C)C(C)(C)C**
→ C=C(C)C(C)(C)C.C=CC: ΔE 19.1 ± 0.4 kcal/mol, Ea = 59.7 ± 0.5 kcal/mol  (loss of propene)
→ CC(C)(C)[C@]1(C)C[C@H](C)C1: ΔE -1.0 ± 0.4 kcal/mol, Ea = 97.2 ± 0.4 kcal/mol


**CN(N)OC1=CCCOC1**
→ CN=N.O=C1CCCOC1: ΔE -23.2 ± 0.7 kcal/mol, Ea = 13.5 ± 0.7 kcal/mol
→ C=NN.O=C1CCCOC1: ΔE -25.5 ± 0.7 kcal/mol, Ea = 18.1 ± 0.7 kcal/mol
→ CN(N)C1CCOCC1=O: ΔE -36.4 ± 0.7 kcal/mol, Ea = 23.4 ± 2.1 kcal/mol  ([1,3] shift of a group)
→ CN=O.NC1=CCCOC1: ΔE 3.9 ± 0.7 kcal/mol, Ea = 65.3 ± 0.7 kcal/mol


**CCOC#CC(C)O**
→ C=C.CC(O)C=C=O: ΔE -12.6 ± 0.3 kcal/mol, Ea = 33.1 ± 0.3 kcal/mol  (loss of ethylene)
→ CC=C=C(O)OCC: ΔE -12.0 ± 0.3 kcal/mol, Ea = 57.8 ± 0.3 kcal/mol  ([1,3] shift of a group)
→ CCC(=C=O)C(C)O: ΔE -38.8 ± 0.3 kcal/mol, Ea = 62.5 ± 0.3 kcal/mol  ([1,3] shift of a group)
→ C=C.CC(O)C#CO: ΔE 19.4 ± 0.3 kcal/mol, Ea = 63.1 ± 0.3 kcal/mol  (loss of ethylene)
→ C=CC#COCC.O: ΔE 11.6 ± 0.3 kcal/mol, Ea = 68.6 ± 0.3 kcal/mol  (loss of water)
→ C#COCC.CC=O: ΔE 14.9 ± 0.3 kcal/mol, Ea = 76.5 ± 0.3 kcal/mol  (loss of acetaldehyde)
→ CCO/C=C1/OC1C: ΔE -0.1 ± 0.3 kcal/mol, Ea = 81.1 ± 0.3 kcal/mol


**CC1=N[C@@H](F)C2=C(C)[C@@H]1CC2**
→ CC1=N[C@@H](F)[C@@H]2[C@@H]3C[C@H]1[C@]23C: ΔE -21.1 ± 0.8 kcal/mol, Ea = 63.5 ± 2.1 kcal/mol
→ C=C1[C@@H]2CC[C@]13[C@H](F)N3[C@H]2C: ΔE 6.0 ± 0.8 kcal/mol, Ea = 68.1 ± 0.8 kcal/mol
→ CC1=[NH+][C-](F)C2=C(C)C1CC2: ΔE 43.5 ± 0.9 kcal/mol, Ea = 79.9 ± 0.9 kcal/mol  ([1,2] hydrogen shift)